[1,4] hydrogen shift, calculated barrier and reaction energy (electronic energies, gas phase; closed-shell steps only; machine-learned potential)

barrier, reaction energy in kcal/mol
N/C(=C\[SiH3])C(=O)NC=S>>[NH2+]=C(C[SiH3])C(=O)/N=C\[S-]  48 ± 1  21 ± 1
NN1C=C(Cl)OC1>>N=[N+]1[CH-]C(Cl)OC1  69 ± 1  4 ± 1
C=CN[SiH2]C(=O)/C=C/C>>C=C/[NH+]=[SiH]/C([O-])=C\CC  49 ± 1  35 ± 1
[SiH3]n1cccc1>>[SiH2-][N+]1=CCC=C1  80 ± 1  49 ± 1
C=C(SC)/C(O)=C/C>>C=[S+][C-](C)/C(O)=C/C  75 ± 2  31 ± 1
C/C=C/C=C(\C)NS>>C/C=C/C/C(C)=[NH+]\[S-]  29 ± 1  0 ± 1
Nn1cccc1>>[NH-][N+]1=CCC=C1  99 ± 1  31 ± 1
COC/C(OC)=C(\C)OC>>[CH2-]/[O+]=C(\COC)C(C)OC  84 ± 2  44 ± 1
[BH3-]OC1=[O+]C(=O)C=C1N(C)C>>[BH3-]OC1=C([N+](=C)C)CC(=O)O1  83 ± 1  18 ± 1
C#CN[SiH2]C(C)N=C=O>>C=[C-]/[NH+]=[SiH]/C(C)N=C=O  48 ± 1  30 ± 1
N=C1OC2N1NCP2O>>NC1=[N+]2[N-]CP(O)C2O1  50 ± 1  38 ± 1
NC1(O)CC=CNN1>>[NH3+]C1(O)CC=C[N-]N1  44 ± 1  43 ± 1